Lowest calculated barriers found (electronic energies, gas phase; products apart; closed-shell steps only; from a machine-learned potential)

Start: CC1=CCC(S)CC1

| product | reaction energy (kcal/mol) | barrier (kcal/mol) | kind |
|---|---|---|---|
| C[C@@]12CC[C@@H](CC1)S2 | -10.0 ± 0.6 | 55.9 ± 2.1 |  |
| C=CC(C)CCC=S | 24.6 ± 0.6 | 61.2 ± 0.6 |  |
| CC1=CC=CCC1.S | 19.2 ± 0.6 | 68.7 ± 0.6 | loss of hydrogen sulfide |
| C=CC(=C)C.C=CS | 44.6 ± 0.6 | 70.0 ± 0.6 | retro-[4+2] cycloaddition |
| C/C=C(/C)CCC=S | 21.7 ± 0.6 | 79.2 ± 0.6 |  |
| C=CC(C)C/C=C\S | 24.5 ± 0.6 | 91.0 ± 0.6 |  |
| CC/C(C)=C\CC=S | 21.7 ± 0.6 | 105.7 ± 0.6 |  |